[R]CC(=O)OC(C)=O with ethanol (addition): computed barriers for 5 substituents R (gas phase, no zero-point energy; relative to separate molecules; lowest routes found; from a machine-learned potential)

R = hydroxy: CC(=O)OC(=O)CO.CCO → CCOC(O)(CO)OC(C)=O

barrier, reaction energy (kcal/mol)
hydroxy: 34.1 ± 0.5, -13.5 ± 0.4
H: 34.5 ± 0.4, -12.9 ± 0.4
chloro: 35.2 ± 0.8, -13.4 ± 0.8
ethyl: 35.8 ± 0.5, -12.6 ± 0.5
fluoromethyl: 36.1 ± 0.8, -12.4 ± 0.8